Isomers, calculated energies in kcal/mol (electronic energies, gas phase; best shapes found; ±0.6 kcal/mol)

CC1=CCC(=O)CCC1=O < C=C/C(C)=C1/CCC(=O)O1 < CC1=CCC12CCC(=O)O2
0, 2, 10

CCC1OB1OC < CCB(C=O)OC < CCB1OC1OC
0, 9, 29

FC(F)(F)c1ccc(/C=C\CBr)cc1 < FC(F)(F)C1=CC/C(=C\C=C/Br)C=C1 < FC(F)(F)C1=C[C@@H]2[C@H](C=C1)[C@H]2/C=C/Br
0, 26, 38

C=NSNC(C)=C(C)C < C=NC(C)(NS)C(=C)C < C/N=S1/CC(C)=C(C)N1 < C=C(C)C1(C)NSN1C
0, 8, 16, 21

CCC1C=C(N)CC1 ≈ CCC1CC=C(N)C1 < CC[C@@H]1C[C@H]2[C@@H](N)[C@@H]12
0, 0, 34

C[C@@]1(Cl)C=N[Si@H](S)C1 < S[Si@@H]1C[C@@]2(Cl)C[C@H]2N1 < [S-][Si@@H]1C[C@@]2(Cl)C[C@H]2[NH2+]1 < C[C@@]1(Cl)C[C@H]1N[SiH]=S < C[C@@]1(Cl)C[C@H]1/N=[SiH]\S < S[Si@@H]1C[C@@]2(Cl)[CH-][C@H]2[NH2+]1
0, 10, 16, 19, 48, 75